Calculated barriers (electronic energies, gas phase; relative to separate molecules; from a machine-learned potential, ±3 kJ/mol)

CCO.N/C=C\C=O

| product | barrier (kJ/mol) | kind |
|---|---|---|
| CCOC(N)/C=C\O | 108 | addition |
| CCOC(O)/C=C\N | 152 | addition |
| CCOC(N)CC=O | 172 | addition |
| C[C@@H](O)[C@H](N)/C=C\O | 238 | addition |
| C[C@@H](O)[C@@H](N)/C=C\O | 254 | addition |
| NC(/C=C\O)CCO | 255 | addition |

* * *

BCCC(C)C#CCF

| product | barrier (kJ/mol) | kind |
|---|---|---|
| CC1CCB/C1=C/CF | 77 |  |
| CC1C=C(CF)BCC1 | 145 |  |
| BC=C.CC=C=CCF | 205 |  |
| CBCC(C)C#CCF | 219 |  |
| BCCC(C)=C=C=C.F | 298 | loss of hydrogen fluoride |
| BCCC1C/C1=C/CF | 374 |  |

* * *

C=CC=C.O=C/C=C/S

| product | barrier (kJ/mol) | kind |
|---|---|---|
| O=C[C@@H]1CC=CC[C@H]1S | 83 | [4+2] cycloaddition |
| C=C[C@@H](C)[C@@H](C=O)C=S | 101 | addition |
| C=CCCC(C=O)C=S | 115 | addition |
| C/C=C\CC(=O)/C=C/S | 176 | addition |
| C=C=CCC(O)/C=C/S | 195 | addition |